Loss of hydrogen fluoride: 10 computed examples (electronic energies, gas phase; products apart; closed-shell steps only; from a machine-learned potential, ±0.6 kcal/mol)

(reaction energy, barrier; kcal/mol)
CN/C=C(/NN)C(=O)F | C/N=C/C(=C=O)NN.F | 34.9 | 29.6
N=CCC(F)(Cl)CCN | F.N=C/C=C(/Cl)CCN | 13.1 | 62.5
COCC(O)C(=O)F | COCC(O)=C=O.F | 39.4 | 64.3
C=C(C)CC(C)(F)F | C=C(C)/C=C(/C)F.F | 19.9 | 65.3
CCC(S)C(C)(F)F | C=C(F)C(S)CC.F | 24.7 | 65.7
C=C(C)CC(C)(F)F | C=C(C)CC(=C)F.F | 24.5 | 65.7
C=C(O)[C@](C)(F)[C@@H](C)CO | C=C(O)/C(C)=C(/C)CO.F | 13.6 | 65.9
O/C(=C\CF)C1CN1 | C=C=C(O)C1CN1.F | 29.0 | 76.1
OC(CCl)C1(F)CC1 | F.OC(CCl)=C1CC1 | 20.1 | 77.2
O=C(O)/C=C/C(F)(F)F | F.O=C(O)C=C=C(F)F | 48.8 | 87.6